Loss of water: 17 computed examples (gas phase, electronic energies; products apart; closed-shell steps only; machine-learned potential)

(barrier, reaction energy; kcal/mol)
- OC(O)=C1CC1F → O.O=C=C1CC1F: 47.7 ± 0.5, +10.5 ± 0.5
- C[C@H]1CO[C@](O)(S)[C@@H](C)C1 → C[C@H]1COC(=S)[C@@H](C)C1.O: 45.5 ± 0.7, +10.4 ± 0.7
- OC1OCC=C1Br → Brc1ccoc1.O: 64.3 ± 0.5, +0.4 ± 0.5
- O=C1CC2N(C1)C2(O)O → O.O=C1CC2C(=O)N2C1: 47.0 ± 0.7, +16.2 ± 0.6
- C=C(C)NC(O)C(C)(C)C → C=C(C)/N=C/C(C)(C)C.O: 59.1 ± 0.7, +13.3 ± 0.7
- CC[C@H](O)[C@@](C)(O)CO → C=C(CO)C(O)CC.O: 75.4 ± 0.4, +18.9 ± 0.4
- CCC(CC)C(C)(O)S → C=C(S)C(CC)CC.O: 69.9 ± 0.6, +12.5 ± 0.6
- C[C@H](N)[C@@]1(O)NO[C@@]1(C)Cl → C/C(N)=C1\NOC1(C)Cl.O: 83.1 ± 0.7, +17.2 ± 0.7
- C=C1C([C@H](C)O)=C[C@H]1N → C=C1C(N)=C/C1=C/C.O: 81.9 ± 0.6, +5.7 ± 0.6
- C[C@H](O)[C@@](C)(O)OP → C=CC(C)(O)OP.O: 74.0 ± 0.6, +17.7 ± 0.6
- CP(O)COC(C)(C)F → C/P=C\OC(C)(C)F.O: 71.6 ± 0.6, +32.0 ± 0.6
- CCNC(O)(O)S → CC/N=C(\O)S.O: 49.2 ± 0.5, +9.8 ± 0.5
- CC(=S)NCNCO → C=NCNC(C)=S.O: 60.9 ± 0.6, +14.7 ± 0.6
- COC(C)=C=C(O)CCl → C=C(C#CCCl)OC.O: 66.7 ± 0.6, +19.1 ± 0.6
- C=NC1=C(C)C(O)(O)C1 → C=NC1=C(C)C(=O)C1.O: 43.3 ± 0.6, +2.0 ± 0.6
- C=C(C)NC(=O)NC(=O)O → C=C(C)NC(=O)N=C=O.O: 63.9 ± 0.7, +26.8 ± 0.7
- CC(O)NC=C=S → C/C=N/C=C=S.O: 56.4 ± 0.5, +9.3 ± 0.5